Calculated reaction energies (gas phase, no zero-point energy; products apart; ±0.02 eV)

product, reaction energy (eV)

**FC(F)(F)c1cnn[nH]1**
FC(F)(F)c1cn[nH]n1	-0.23  ([1,5] hydrogen shift)
FC(F)(F)C1C=NN=N1	1.04  ([1,5] hydrogen shift)

**CCC(=N)OCOC**
CCC(=O)NCOC	-0.70  ([1,3] shift of a group)
C=O.CCC(=N)OC	0.58  (loss of formaldehyde)
C=O.CCC(=O)NC	-0.11  (loss of formaldehyde)
CC=C=N.COCO	1.54
C=O.C=O.CCC=N	1.76
CC.COCOC#N	1.14  (loss of ethane)

**CCC(Cl)/C=N\CO**
C=O.CCC(Cl)C=N	0.61  (loss of formaldehyde)
CCC1C=NCO1.Cl	0.06  (loss of hydrogen chloride)
C=N/C=C(/Cl)CC.O	0.40  (loss of water)
C/C=C/C=N\CO.Cl	0.61  (loss of hydrogen chloride)
CC.O/C=N/C=C/Cl	0.35  (loss of ethane)